Lowest calculated barriers found (gas phase, no zero-point energy; products apart; closed-shell steps only; from a machine-learned potential, ±0.8 kcal/mol)

CC#C/C(=C/OC)C(C)CN
- C=CCN.CC=C=C=COC: Ea = 67.5 kcal/mol, reaction energy +39.1 kcal/mol